Partners for N#CCN: lowest calculated barriers found (gas phase, electronic energies; relative to separate molecules; products in contact; closed-shell steps only; ±0.5 kcal/mol)

| partner | products | barrier (kcal/mol) | reaction energy (kcal/mol) |
|---|---|---|---|
| methylborane | CB/N=C\CN | 4 | -40 |
| hydrazoic acid | [N-]=[N+]=NC(=N)CN | 21 | -11 |
| cyclopentadiene | NCC1=N[C@H]2C=C[C@@H]1C2 | 27 | -3 |
| phosphaethene | CPN=C=CN | 27 | -5 |
| dimethylamine | C=N.C[NH2+]C.[C-]#N | 34 | +23 |
| hydrogen cyanide | N=CN=C=CN | 46 | +20 |
| hydroxylamine | N=C(CN)NO | 49 | -14 |